Computed reactions and their energies (gas phase, electronic energies; products apart; closed-shell steps only; machine-learned potential, ±1.4 kJ/mol)

C=CC(O)/C(=C/C)CC

| product | reaction energy (kJ/mol) |
|---|---|
| C=C[C@@]1(CC)[C@@H](C)[C@@H]1O | 30 |
| C=CC1OC1(CC)CC | 25 |
| C/C=C1/[C@H](C)CC[C@@H]1O | -80 |
| C#C.CCC(=CO)CC | 153 |
| C=C=C/C(=C/C)CC.O | 77 |

CC(=O)/C=[O+]\[O-]

| product | reaction energy (kJ/mol) |
|---|---|
| C[C@@]12OO[C@@H]1O2 | 1 |
| C=C1OC1OO | 12 |
| CC(=O)OC=O | -472 |
| COOC=C=O | -25 |

C=C(C)C1C=CCC1

| product | reaction energy (kJ/mol) |
|---|---|
| C#CC.C1=CCCC1 | 154 |